Isomers by computed energy, kcal/mol (gas phase, no zero-point energy; best shapes found; from a machine-learned potential, ±0.6 kcal/mol)

isomer,energy
C[C@H]1CN[C@@](C)(Cl)[C@H]1Br,0.0
C[C@H]1CN[C@@H](C)[C@]1(Cl)Br,4.9
C=C(Cl)[C@@H](Br)[C@@H](C)CN,17.2